Computed reactant, transition state and product (gas phase, electronic energies; from a machine-learned potential, ±0.6 kcal/mol)

CC(C)(C)N(CN)N[SiH3] → CC(C)(C)N1CN[SiH2]N1.[H][H] (loss of hydrogen)

Reactant (Å):
C -0.548 0.830 2.051
C -0.794 0.586 0.562
C -0.929 1.923 -0.169
C -2.085 -0.213 0.423
N 0.310 -0.247 0.016
C 1.646 0.304 0.166
N 2.605 -0.772 -0.002
N 0.070 -0.598 -1.336
Si 0.354 -2.218 -1.844
H -0.257 -0.100 2.540
H 0.216 1.581 2.237
H -1.470 1.183 2.510
H -1.162 1.771 -1.222
H -0.014 2.513 -0.091
H -1.739 2.507 0.268
H -2.911 0.352 0.855
H -1.994 -1.162 0.950
H -2.309 -0.418 -0.620
H 1.859 1.060 -0.605
H 1.704 0.792 1.138
H 3.539 -0.408 -0.131
H 2.611 -1.362 0.819
H 0.233 0.168 -1.982
H -0.160 -3.100 -0.783
H -0.436 -2.377 -3.085
H 1.740 -2.612 -2.165

Transition state (Å), 46.0 kcal/mol above it:
C -0.549 1.003 2.033
C -0.930 0.685 0.591
C -1.021 1.983 -0.217
C -2.276 -0.028 0.578
N 0.065 -0.247 0.033
C 1.474 0.107 0.196
N 2.193 -0.968 -0.497
N -0.177 -0.609 -1.334
Si 0.957 -1.981 -1.464
H -0.366 0.083 2.589
H 0.335 1.638 2.098
H -1.370 1.535 2.511
H -1.358 1.786 -1.234
H -0.061 2.501 -0.258
H -1.741 2.656 0.246
H -3.048 0.630 0.978
H -2.226 -0.927 1.189
H -2.543 -0.316 -0.436
H 1.740 1.063 -0.282
H 1.730 0.146 1.250
H 2.944 -0.627 -1.087
H 2.523 -2.137 -0.362
H 0.011 0.186 -1.951
H 0.223 -2.987 -0.698
H 1.150 -2.159 -2.914
H 2.404 -3.034 -1.056

Product (Å), at 1.4 kcal/mol:
C -0.629 1.195 2.009
C -1.042 0.807 0.592
C -1.129 2.062 -0.280
C -2.401 0.119 0.644
N -0.071 -0.174 0.075
C 1.353 0.158 0.172
N 2.032 -0.994 -0.417
N -0.363 -0.582 -1.281
Si 0.884 -1.791 -1.434
H -0.449 0.304 2.610
H 0.268 1.815 2.020
H -1.433 1.766 2.470
H -1.503 1.828 -1.276
H -0.162 2.556 -0.373
H -1.823 2.772 0.170
H -3.153 0.810 1.023
H -2.353 -0.747 1.303
H -2.697 -0.219 -0.346
H 1.601 1.090 -0.367
H 1.609 0.275 1.222
H 2.982 -0.816 -0.699
H 3.402 -3.507 -0.544
H -0.232 0.201 -1.924
H 0.426 -3.084 -0.907
H 1.326 -1.955 -2.834
H 3.640 -3.909 -1.122

Changing bonds at start, saddle and product (Å; atoms numbered as listed): N7–H22 1.01, 1.22, 2.87; Si9–H26 1.48, 1.83, 3.49; N7–Si9 3.25, 1.87, 1.73; H22–H26 3.35, 1.14, 0.74